Isomers, calculated energies in kcal/mol (gas phase, no zero-point energy; best shapes found)

isomer,energy
O=C(Cc1cccs1)SCO,0.0
O=CC(SCO)c1cccs1,13.6 ± 0.8
OC1(Cc2cccs2)OCS1,17.0 ± 0.8
OCSC1=C[C@@H]2SC=C[C@@H]2O1,27.1 ± 0.8
O=C(/C=C\C=C/C=S)SCO,31.6 ± 0.8

isomer,energy
CC/C(C)=C(/O)C=O,0.0
C/C(=C/C=O)CCO,7.5 ± 0.3
C/C=C(/C)C(O)C=O,8.9 ± 0.3
CC1(C(O)C=O)CC1,14.8 ± 0.3
CC[C@@]1(C)O[C@@H]1C=O,18.5 ± 0.3
CC1(/C(O)=C\O)CC1,24.6 ± 0.3
O[C@@H]1CC2(CC2)[C@@H]1O,30.3 ± 0.3

isomer,energy
CCSC(=O)CC(C)(C)C,0.0
CC(C)(C)CC(=O)CCS,7.9 ± 0.7
CCOC(=S)CC(C)(C)C,12.2 ± 0.7
CCSC1(O)CC(C)(C)C1,23.4 ± 0.7

isomer,energy
CC(=O)SCO,0.0
CC(=S)OCO,7.2 ± 0.4
C=C(O)SCO,20.0 ± 0.4

isomer,energy
CCCC(=O)SCCl,0.0
CCCC(=S)OCCl,12.0 ± 0.6
CC/C=C(\O)SCCl,17.7 ± 0.6

isomer,energy
CS(=O)CSC(=O)CCN,0.0
C[S+](O)[CH-]SC(=O)CCN,20.0 ± 0.7
CS(=O)CSC1(O)CCN1,23.0 ± 0.7
[CH2-][S+](O)CSC(=O)CCN,29.5 ± 0.7
[CH2-][S+](C)OSC(=O)CCN,34.5 ± 0.7